Calculated reactions (gas phase, no zero-point energy; relative to separate molecules; machine-learned potential, ±0.6 kcal/mol)

# CCN(C)C(C)(O)C(O)=S
  CC(=O)C(O)=S.CCNC   activation energy 28.9 kcal/mol
  CCN(C)C(C)(O)C(=O)S   activation energy 30.7 kcal/mol
  C/C(O)=C(/O)S.C=NCC   activation energy 55.9 kcal/mol
  C=C.CNC(C)(O)C(O)=S   activation energy 74.4 kcal/mol

* * *

# C/C=C(\C)NP.FC1=C(Br)C1
  C/C(=N\P)[C@@H](C)[C@@]1(Br)C[C@@H]1F   activation energy 20.7 kcal/mol
  C=C[C@@](C)(NP)[C@@]1(F)C[C@@H]1Br   activation energy 21.9 kcal/mol

* * *

# OC1NC=NC1(Cl)Cl
  O[C@@H]1N[C@H](Cl)N=C1Cl   activation energy 21.1 kcal/mol
  O[C@@H]1N[C@@H](Cl)N=C1Cl   activation energy 34.1 kcal/mol
  N/C=N\C(Cl)(Cl)C=O   activation energy 51.9 kcal/mol
  ClC1(Cl)C=NC=N1.O   activation energy 53.9 kcal/mol
  N=CNC(Cl)(Cl)C=O   activation energy 54.6 kcal/mol
  O[C@@]1(Cl)N=CN[C@@H]1Cl   activation energy 60.6 kcal/mol